Computed activation energies (gas phase, electronic energies; relative to separate molecules; machine-learned potential)

reaction, barrier (eV)
C=C(CC)C(=O)C(C)S>>C=C(CC)[C@]1(O)S[C@H]1C,1.42 ± 0.03
C=C(CC)C(=O)C(C)S>>CC[C@]1(C)S[C@H](C)C1=O,2.07 ± 0.09
C=C(CC)C(=O)C(C)S>>CC=S.CCC(C)=C=O,2.24 ± 0.03
C=C(CC)C(=O)C(C)S>>CCC1=C(C(C)S)OC1,2.41 ± 0.03
C=C(CC)C(=O)C(C)S>>CC[C@]1(C)S[C@@H](C)C1=O,2.54 ± 0.03
C=C(CC)C(=O)C(C)S>>CC[C@H]1CS[C@@H](C)C1=O,2.60 ± 0.09
C=C(CC)C(=O)C(C)S>>C=C(CC)/C(O)=C(/C)S,2.96 ± 0.03
C=C(CC)C(=O)C(C)S>>C.C=C(CC)C(=O)C=S,4.38 ± 0.03
C=C(CC)C(=O)C(C)S>>C=C(C=O)CC.CC=S,4.57 ± 0.03
Clc1ccc(C2C=CC=CC=C2)cc1>>Clc1ccc([C@H]2[C@H]3C=CC=C[C@H]32)cc1,0.73 ± 0.04
Clc1ccc(C2C=CC=CC=C2)cc1>>ClC1=C[C@H]2[C@@H]3C=C[C@H]4[C@@H](C=C3)[C@@]24C=C1,2.09 ± 0.04
CC(C)NC(=S)NOC(F)(F)F>>CC(C)N/C(S)=N\OC(F)(F)F,1.42 ± 0.04
CC(C)NC(=S)NOC(F)(F)F>>CC(C)NC(=N)SOC(F)(F)F,2.34 ± 0.10
CC(C)NC(=S)NOC(F)(F)F>>C=CC.N=C(S)NOC(F)(F)F,2.49 ± 0.04
CC(C)NC(=S)NOC(F)(F)F>>CC(C)[NH2+]/C([S-])=N\OC(F)(F)F,3.40 ± 0.04
N#CCNC(N)=S>>N#CC/N=C(\N)S,1.57 ± 0.02
N#CCNC(N)=S>>N#CCNC(=N)S,1.76 ± 0.02
N#CCNC(N)=S>>N#CC/N=C(/[NH3+])[S-],1.97 ± 0.02
N#CCNC(N)=S>>N#CC[NH2+]C(=N)[S-],2.10 ± 0.02
N#CCNC(N)=S>>C=C=NSC(=N)N,2.72 ± 0.02
N#CCNC(N)=S>>NC1=NCS1.[C-]#[NH+],2.84 ± 0.02
N#CCNC(N)=S>>N#CCSC(=N)N,3.02 ± 0.02
N#CCNC(N)=S>>N=C1CNC(=S)N1,3.16 ± 0.02
N#CCNC(N)=S>>N=C1CNC(=N)S1,3.47 ± 0.02
C=CC(S)NC[SiH3]>>C=CC([S-])[NH2+]C[SiH3],1.32 ± 0.02
C=CC(S)NC[SiH3]>>C=C/C=N\C[SiH3].S,1.48 ± 0.02
C/C(N)=C/O.N/C(C=S)=C/F>>C/C(N)=C/[O-].[NH2+]=C(C=S)CF,0.47 ± 0.03
C/C(N)=C/O.N/C(C=S)=C/F>>CC(N)(C=O)SC/C(N)=C\F,0.47 ± 0.03
C[C@H](O)O[C@@H](N)C=O>>C[C@@H]1O[C@H](O)[C@H](N)O1,1.53 ± 0.02
C[C@H](O)O[C@@H](N)C=O>>CC=O.NC(O)C=O,2.10 ± 0.02
C[C@H](O)O[C@@H](N)C=O>>CC(O)O.N=CC=O,2.59 ± 0.02
C[C@H](O)O[C@@H](N)C=O>>C=CO.NC(O)C=O,2.70 ± 0.02
C[C@H](O)O[C@@H](N)C=O>>C[C@H](O)O[C@H]1N[C@@H]1O,2.75 ± 0.02
C[C@H](O)O[C@@H](N)C=O>>C.NC(C=O)OC=O,3.86 ± 0.02
O=NC(Br)(Br)/N=C1\CO1>>O=[N+]1CC([O-])=NC1(Br)Br,0.81 ± 0.03